Computed reactions and their energies (electronic energies, gas phase; products apart, ions in contact; ±0.6 kcal/mol)

C/[C:2](=C\[CH3:1])C(F)(Cl)[C:3]#[C:4]Cl → C[C@:2]1(C=[CH2:1])[C@@](F)(Cl)/[C:3]1=[CH:4]\Cl (rearrangement): broken C1-H5; formed C2-C3, C4-H5; reaction energy 1 kcal/mol

C/[C:2](=C\[CH3:1])C(F)(Cl)[C:3]#[C:4]Cl → C[C@@:2]1(C=[CH2:1])[C@@](F)(Cl)/[C:3]1=[CH:4]\Cl (rearrangement): broken C1-H5; formed C2-C3, C4-H5; reaction energy 1 kcal/mol

C/C(=[CH:1]\C)[C:2](F)([Cl:3])[C:4]#[C:5]Cl → CC1=[C:1](C)[CH:5](Cl)[C:4]([Cl:3])=[C:2]1F (rearrangement): broken C1-H6, C2-Cl3; formed C1-C5, Cl3-C4, C5-H6; reaction energy -44 kcal/mol

N[C@@:1]1([Br:2])NCP[C@H]1Cl → N[C:1]1=[NH+]CPC1Cl.[Br-:2] (dissociation): broken C1-Br2; reaction energy -1 kcal/mol

NCSC1[C:1](=[NH2+])N[BH-:2]1CN → NCS[C@@H]1[C@H:1](N)N[B:2]1CN (hydrogen shift): broken B2-H3; formed C1-H3; reaction energy -8 kcal/mol

NCSC1C(=[NH2+])[NH:1][BH-:2]1[CH2:3][NH2:4] → NCSC(C(N)=[NH:1])[BH2-:2][NH+:4]=[CH2:3] (rearrangement): broken N1-B2, B2-C3, N4-H5; formed B2-N4, B2-H5; reaction energy 5 kcal/mol

COB/C=[C:1](/[OH:2])[Cl:3] → COBC=[C:1]=[O:2].[ClH:3] (loss of hydrogen chloride): broken C1-Cl3, O2-H4; formed Cl3-H4; reaction energy 1 kcal/mol

COB/[CH:1]=C(\Cl)[OH:2] → COB[CH2:1]C(Cl)=[O:2] ([1,3] hydrogen shift): broken O2-H3; formed C1-H3; reaction energy -15 kcal/mol

O/C(Cl)=C/[BH:3][O:2][CH3:1] → O/C(Cl)=C/[B:3]=[O:2].[CH4:1] (loss of methane): broken C1-O2, B3-H4; formed C1-H4; reaction energy -11 kcal/mol

COB/[CH:1]=[C:2](\Cl)[OH:3] → COB[C:1]#[C:2]Cl.[OH2:3] (loss of water): broken C1-H4, C2-O3; formed O3-H4; reaction energy 33 kcal/mol

C(#C[OH:1])C1=[N:2]COC1 → C(=C=[O:1])=C1COC[NH:2]1 ([1,5] hydrogen shift): broken O1-H3; formed N2-H3; reaction energy -21 kcal/mol

OC#CC1=N[CH2:1]O[CH2:2]1 → OC#Cc1n[cH:1]o[cH:2]1.[H:3][H:4] (loss of hydrogen): broken C1-H3, C2-H4; formed H3-H4; reaction energy 15 kcal/mol

OC#C[C:1]1=N[CH2:2][O:3]C1 → OC#C[C:1]1(N=[CH2:2])C[O:3]1 ([1,3] shift of a group): broken C2-O3; formed C1-O3; reaction energy 30 kcal/mol

C([OH:1])#[C:2]C1=NCOC1 → C(=[O:1])=[CH:2]C1=NCOC1 (rearrangement): broken O1-H3; formed C2-H3; reaction energy -34 kcal/mol

OC#C[C:1]1=N[CH2:2][O:3][CH2:4]1 → OC#C[CH:1](N=[CH2:2])[CH:4]=[O:3] (rearrangement): broken C2-O3, C4-H5; formed C1-H5; reaction energy 14 kcal/mol

OC#CC1=[N:1][CH2:2]OC1 → OC#C[C-]1CO[CH:2]=[NH+:1]1 ([1,2] hydrogen shift): broken C2-H3; formed N1-H3; reaction energy 39 kcal/mol

CO[C@@:1]12C[C@@H:2]1[NH:3]2 → CO[C:1]C[CH:2]=[NH:3] (rearrangement): broken C1-C2, C1-N3; reaction energy -1 kcal/mol

CO[C@@:1]12[CH2:2][C@@H:3]1[NH:4]2 → CO[C:1]([CH:3]=[CH2:2])=[NH:4] (rearrangement): broken C1-C2, C3-N4; reaction energy -59 kcal/mol

CO[C@@:1]12C[C@@H:2]1N2 → CO[C:1]1=[NH+][CH-:2]C1 (ring opening): broken C1-C2; reaction energy 7 kcal/mol

CO[C@:1]12N[C@H:3]1[CH2:2]2 → CO[C:1]N[CH:3]=[CH2:2] (rearrangement): broken C1-C2, C1-C3; reaction energy -26 kcal/mol